Lowest calculated barriers found (electronic energies, gas phase; reactants and products apart; ±0.7 kcal/mol)

**C=C=CC(C)SC=C**
- C=C(/C=C\C)CC=S: ΔE -13.6 kcal/mol   Ea = 27.2 kcal/mol  ([3,3] sigmatropic shift)
- C=C=CC=C.CC=S: ΔE +19.1 kcal/mol   Ea = 46.9 kcal/mol
- C=C=C=CC.CC=S: ΔE +27.7 kcal/mol   Ea = 53.7 kcal/mol
- C#CC.C=CSC=C: ΔE +24.7 kcal/mol   Ea = 61.0 kcal/mol

**OC1=C(C#CCl)[C@H]2C[Si@@H]12**
- OC1=[SiH]CC=C1C#CCl: ΔE -17.0 kcal/mol   Ea = 6.0 kcal/mol  (ring opening)
- O=C1C(=C=CCl)[C@H]2C[Si@@H]12: ΔE -16.0 kcal/mol   Ea = 25.2 kcal/mol  ([1,5] hydrogen shift)
- C=C/C(C#CCl)=C1/O[SiH2]1: ΔE -18.6 kcal/mol   Ea = 43.7 kcal/mol

**C=C1CN=C1N.Cc1csc(=O)n1C**
- C=C1CNC1=N.C=C1CSC(=O)N1C: ΔE +6.3 kcal/mol   Ea = 40.8 kcal/mol
- CN1C(=O)S[C@H]2CC3=C(N)N(C3)[C@]21C: ΔE +29.4 kcal/mol   Ea = 42.4 kcal/mol  ([4+2] cycloaddition)

**CC(C)/C=C(/NCP)C(O)S**
- CC(C)CC(S)(C=O)NCP: ΔE -3.4 kcal/mol   Ea = 44.6 kcal/mol
- CC(C)/C=C(\C=S)NCP.O: ΔE +6.6 kcal/mol   Ea = 53.0 kcal/mol  (loss of water)
- CC(C)=C/C(=C\O)NCP.S: ΔE +17.5 kcal/mol   Ea = 64.8 kcal/mol  (loss of hydrogen sulfide)